Calculated relative energies of isomers, kJ/mol (electronic energies, gas phase; best shapes found; from a machine-learned potential, ±1.8 kJ/mol)

C=C(O)N=C=O < C=C=NC(=O)O < C#CN=C(O)O
0, 43, 114